Calculated reactions, lowest barriers found (electronic energies, gas phase; machine-learned potential, ±1.5 kJ/mol)

Start: C=CS(C)=O
- C=C[S+]([CH2-])O: ΔE 125 kJ/mol; activation energy 212 kJ/mol  ([1,3] hydrogen shift)
- C=[C-][S+](C)O: ΔE 164 kJ/mol; activation energy 213 kJ/mol  ([1,3] hydrogen shift)
- C[S+]1[CH-]CO1: ΔE 238 kJ/mol; activation energy 280 kJ/mol  (ring closure (ring of 4))
- C=S(=O)=CC: ΔE 177 kJ/mol; activation energy 300 kJ/mol  ([1,4] hydrogen shift)
- CC1CS1=O: ΔE -19 kJ/mol; activation energy 315 kJ/mol